Calculated reaction energies (gas phase, no zero-point energy; relative to separate molecules; products in contact)

Start: BrCc1ccncc1.C#[N+][O-]

| product | reaction energy (kcal/mol) |
|---|---|
| [O-][N+]1=C[C@H]2C=N[C@@H]1C=C2CBr | +1.8 ± 0.8 |
| BrC=C1C=C[N-]C=C1.C=[N+]=O | +31.1 ± 2.1 |
| Br/C=N\OCc1ccncc1 | -23.2 ± 0.8 |


Start: C=CN(C)C.OCCCBr

| product | reaction energy (kcal/mol) |
|---|---|
| CC(OCCCBr)N(C)C | -15.4 ± 0.7 |
| CN(C)CCOCCCBr | -9.3 ± 0.7 |
| C[C@H]([C@H](Br)CCO)N(C)C | -19.3 ± 0.7 |
| CN(C)CCC(CO)CBr | -19.6 ± 0.7 |


Start: BrCC1CC1.C1=CCC=C1

| product | reaction energy (kcal/mol) |
|---|---|
| Br[C@H](C1CC1)[C@H]1C=CCC1 | -21.5 ± 0.7 |
| BrCC1(C2C=CCC2)CC1 | -20.6 ± 0.7 |
| BrC[C@H]1C[C@H]1[C@H]1C=CCC1 | -19.8 ± 0.7 |
| BrC[C@H]1C[C@H]1[C@@H]1C=CCC1 | -19.7 ± 0.7 |
| BrCC1(C2CC=CC2)CC1 | -20.9 ± 0.7 |